Computed barriers and reaction energies (gas phase, no zero-point energy; products apart, ions in contact; closed-shell steps only; from a machine-learned potential)

C=[C:1]=C(C)[S:2]C1[CH2:3][S:4]1>>C=[C:1]1[C-](C)[S+:2]2C([CH2:3]1)[S:4]2
broken C3–S4; formed C1–C3, S2–S4
ΔE = -12.8 ± 0.6 kcal/mol   barrier 33.3 ± 0.6 kcal/mol

C=[C:1]=C(C)[S:2][CH:3]1[CH2:4][S:5]1>>C=[C:1](C(C)=[S:2])[S:5][CH:3]=[CH2:4]
broken S2–C3, C4–S5; formed C1–S5
ΔE = -14.0 ± 0.6 kcal/mol   barrier 38.6 ± 0.6 kcal/mol

C[C:2](=C=[CH2:1])[S:3][CH:4]1CS1>>C1S[C:4]1=[S:3].C[C:2]#C[CH3:1]
broken C2–S3, C4–H5; formed C1–H5
ΔE = 19.1 ± 0.6 kcal/mol   barrier 47.0 ± 0.6 kcal/mol

C=C=C(C)S[CH:1]1[CH2:2][S:3]1>>C=C=C(C)S[CH2:1][CH:2]=[S:3]
broken C1–S3, C2–H4; formed C1–H4
ΔE = 1.0 ± 0.6 kcal/mol   barrier 50.6 ± 0.6 kcal/mol

C=C=C(C)S[CH:1]1[CH2:2][S:3]1>>C=C=C(C)S[C:1](=[CH2:2])[SH:3]
broken C1–H4, C2–S3; formed S3–H4
ΔE = 1.0 ± 0.6 kcal/mol   barrier 61.0 ± 2.1 kcal/mol

C[C:2](=C=[CH2:1])[S:3][CH:4]1S[CH2:5]1>>C[C:2]#C[CH2:1][CH2:5]S[CH:4]=[S:3]
broken C2–S3, C4–C5; formed C1–C5
ΔE = -6.8 ± 0.6 kcal/mol   barrier 65.6 ± 0.6 kcal/mol

[O-][C:1](CC(F)(F)F)([OH:2])[O:3]O>>O=[C:1](CC(F)(F)F)[O-:2].O[OH:3]
broken C1–O3, O2–H4; formed H4–O3
ΔE = -24.9 ± 0.7 kcal/mol   barrier 12.6 ± 0.8 kcal/mol

[O-][C:1](CC(F)(F)F)(O[OH:3])[OH:2]>>O=[C:1](CC(F)(F)F)O[O-:3].[OH2:2]
broken C1–O2, O3–H4; formed O2–H4
ΔE = -4.5 ± 0.7 kcal/mol   barrier 14.0 ± 0.7 kcal/mol

[O-][C:2](O)([CH2:1]C(F)(F)F)[O:3]O>>O[OH:3].[O-]/[C:2](O)=[CH:1]/C(F)(F)F
broken C1–H4, C2–O3; formed H4–O3
ΔE = -3.6 ± 0.7 kcal/mol   barrier 20.2 ± 0.7 kcal/mol

[O-][C:2](O)([CH2:1]C(F)(F)F)[O:3][OH:4]>>[O-][C:2](O)([O:3][CH2:1]C(F)(F)F)[OH:4]
broken C1–C2, O3–O4; formed C1–O3, C2–O4
ΔE = -54.1 ± 0.7 kcal/mol   barrier 32.3 ± 0.7 kcal/mol

[O-][C:2](O)(O[OH:3])[CH2:1]C(F)(F)F>>FC(F)(F)[CH3:1].O=[C:2](O)O[O-:3]
broken C1–C2, O3–H4; formed C1–H4
ΔE = 0.0 ± 0.7 kcal/mol   barrier 32.4 ± 0.7 kcal/mol

C/C(N[CH:1]([OH:2])[F:3])=C1\BC1>>C/C(N[CH:1]=[O:2])=C1\BC1.[FH:3]
broken C1–F3, O2–H4; formed F3–H4
ΔE = 0.4 ± 0.6 kcal/mol   barrier 27.9 ± 0.6 kcal/mol

C/C(=C1\[BH:2][CH2:3]1)[NH:1]C(O)F>>C/C(C(=[BH:2])[CH3:3])=[N:1]\C(O)F
broken N1–H4, B2–C3; formed C3–H4
ΔE = 0.6 ± 0.6 kcal/mol   barrier 31.5 ± 0.6 kcal/mol

C/C(=C1\[BH:4][CH2:5]1)[NH:1][CH:2](F)[OH:3]>>CC(C(=[BH:4])[CH3:5])=[NH:1].F[CH:2]=[O:3]
broken N1–C2, O3–H6, B4–C5; formed C5–H6
ΔE = 9.4 ± 0.6 kcal/mol   barrier 32.6 ± 0.6 kcal/mol

C/C([NH:1][CH:2](F)[OH:3])=[C:4]1\BC1>>CC(=[NH:1])[CH:4]1BC1.F[CH:2]=[O:3]
broken N1–C2, O3–H5; formed C4–H5
ΔE = 6.5 ± 0.7 kcal/mol   barrier 46.3 ± 0.6 kcal/mol

C/C(=C1\BC1)[NH:1][CH:2](F)[OH:3]>>C/C(=C1\BC1)[NH2:1].F[CH:2]=[O:3]
broken N1–C2, O3–H4; formed N1–H4
ΔE = 6.6 ± 0.6 kcal/mol   barrier 49.0 ± 0.7 kcal/mol

C=NC(/C(Br)=C(/Cl)[OH:2])=[O:1]>>C=N/C(=C(\Br)C(Cl)=[O:2])[OH:1]
broken O2–H3; formed O1–H3
ΔE = -2.4 ± 0.6 kcal/mol   barrier 2.4 ± 0.6 kcal/mol

C=[N:1]C(=O)/C(Br)=C(/Cl)[OH:2]>>C=[NH+:1]C(=O)/C(Br)=C(/Cl)[O-:2]
broken O2–H3; formed N1–H3
ΔE = 3.3 ± 0.6 kcal/mol   barrier 5.5 ± 0.6 kcal/mol

C=NC(=O)/C(Br)=[C:1](\[OH:2])[Cl:3]>>C=NC(=O)C(Br)=[C:1]=[O:2].[ClH:3]
broken C1–Cl3, O2–H4; formed Cl3–H4
ΔE = 14.7 ± 0.6 kcal/mol   barrier 59.9 ± 0.6 kcal/mol

O=[C:3](/C(Br)=[C:4](\O)Cl)[N:2]=[CH2:1]>>O=[C:3]=C(Br)[CH:4](O)Cl.[CH:1]#[N:2]
broken C1–H5, N2–C3; formed C4–H5
ΔE = 25.5 ± 0.6 kcal/mol   barrier 71.8 ± 0.6 kcal/mol

CC[C@@H]1C[C@H]([SH:3])[CH:2]=[CH:1]1>>CC[C@@H]1C[C@H]2[C@@H:2]([CH2:1]1)[S:3]2
broken S3–H4; formed C1–H4, C2–S3
ΔE = -2.6 ± 0.6 kcal/mol   barrier 55.5 ± 0.6 kcal/mol

CC[C@H]1C=C[C@@H:1]([SH:2])[CH2:3]1>>CCC1C=C[CH:1]=[CH:3]1.[SH2:2]
broken C1–S2, C3–H4; formed S2–H4
ΔE = 17.4 ± 0.6 kcal/mol   barrier 58.7 ± 2.1 kcal/mol

S[C@H]1C[C@@H:3]([CH2:2][CH3:1])C=[CH:4]1>>SC1C[CH:3]=C[CH2:4]1.[CH2:1]=[CH2:2]
broken C1–H5, C2–C3; formed C4–H5
ΔE = 27.4 ± 0.6 kcal/mol   barrier 63.8 ± 0.6 kcal/mol

CC[C@H]1C=C[C@@H:1]([SH:2])[CH2:3]1>>CCC(/C=C\[CH:1]=[S:2])[CH3:3]
broken C1–C3, S2–H4; formed C3–H4
ΔE = 12.1 ± 0.6 kcal/mol   barrier 75.4 ± 0.6 kcal/mol

CC[C@H:1]1C=C[C@@H:2](S)[CH2:3]1>>CC/[C:1](=C/C=[CH:2]/S)[CH3:3]
broken C1–H4, C2–C3; formed C3–H4
ΔE = 10.8 ± 0.6 kcal/mol   barrier 82.6 ± 0.6 kcal/mol

O[P:3]1CNC[CH:2]1[CH3:1]>>O[PH:3]CNC[CH:2]=[CH2:1]
broken C1–H4, C2–P3; formed P3–H4
ΔE = 28.1 ± 0.5 kcal/mol   barrier 60.0 ± 0.5 kcal/mol

C[CH:1]1CNC[P:2]1[OH:3]>>C[C:1]1=[P:2]CNC1.[OH2:3]
broken C1–H4, P2–O3; formed O3–H4
ΔE = 30.4 ± 0.5 kcal/mol   barrier 64.7 ± 0.5 kcal/mol

CC1CN[CH2:1][P:2]1[OH:3]>>CC(CN[CH3:1])[P:2]=[O:3]
broken C1–P2, O3–H4; formed C1–H4
ΔE = 16.9 ± 0.5 kcal/mol   barrier 69.5 ± 0.5 kcal/mol

C[CH:1]1CNC[P:2]1[OH:3]>>C[CH2:1]CNC[P:2]=[O:3]
broken C1–P2, O3–H4; formed C1–H4
ΔE = 17.7 ± 0.5 kcal/mol   barrier 70.4 ± 0.5 kcal/mol

O[C@H:4]1[C@:2](S)(C=[CH2:1])[CH2:3]1>>O/[CH:4]=[CH:3]/[C:2](S)=C\[CH3:1]
broken C2–C4, C3–H5; formed C1–H5
ΔE = -14.8 ± 0.5 kcal/mol   barrier 54.3 ± 0.6 kcal/mol

C=C[C@@:1]1([SH:2])[C@H](O)[CH2:3]1>>C=C[C:1](C(O)[CH3:3])=[S:2]
broken C1–C3, S2–H4; formed C3–H4
ΔE = -16.7 ± 0.5 kcal/mol   barrier 54.4 ± 0.5 kcal/mol

O[C@@H]1C[C@]1([CH:2]=[CH2:1])[SH:3]>>O[C@@H]1C[C@@]12[C@@H:2]([CH3:1])[S:3]2
broken S3–H4; formed C1–H4, C2–S3
ΔE = 1.6 ± 0.5 kcal/mol   barrier 55.6 ± 0.5 kcal/mol

O[C@H:4]1[C@:2](S)(C=[CH2:1])[CH2:3]1>>O[C:4](/[C:2](S)=C\[CH3:1])=[CH2:3]
broken C2–C3, C4–H5; formed C1–H5
ΔE = -15.6 ± 0.5 kcal/mol   barrier 61.5 ± 2.1 kcal/mol

C=C[C@:1]1([SH:2])C[C@H:3]1[OH:4]>>C=C[C:1](C[CH-:3][OH2+:4])=[S:2]
broken C1–C3, S2–H5; formed O4–H5
ΔE = 67.0 ± 0.5 kcal/mol   barrier 68.6 ± 0.6 kcal/mol

CC1=C=[C:1](C)[CH2:2]NC1=O>>C/C(C#[C:1]C)=C(\[O-])[NH+]=[CH2:2]
broken C1–C2
ΔE = 19.4 ± 0.6 kcal/mol   barrier 39.9 ± 0.6 kcal/mol

CC1=[C:2]=[C:1](C)[CH2:3]NC1=O>>CC1=[C:2]2[C@@H:1](C)[C@@H:3]2NC1=O
broken C3–H4; formed C1–H4, C2–C3
ΔE = 1.4 ± 0.6 kcal/mol   barrier 44.7 ± 0.6 kcal/mol

CC1=C=[C:1](C)[C:2](=O)[NH:3][CH2:4]1>>CC(C#[C:1]C)=[CH2:4].O=[C:2]=[NH:3]
broken C1–C2, N3–C4
ΔE = -0.6 ± 0.6 kcal/mol   barrier 46.0 ± 0.6 kcal/mol

CC1=C=C(C)C(=[O:1])[NH:2]C1>>CC1=C=C(C)C([OH:1])=[N:2]C1
broken N2–H3; formed O1–H3
ΔE = 9.8 ± 0.6 kcal/mol   barrier 46.4 ± 0.6 kcal/mol